Loss of hydrogen chloride, calculated reaction energy (gas phase, no zero-point energy; relative to separate molecules; products apart, ions in contact; closed-shell steps only)

(reaction energy; kcal/mol)
C=C1N[C@H]1[C@@H](C)Cl | C=CC1NC1=C.Cl | 20.7 ± 0.5
N#CC1(Cl)CC=N1 | Cl.N#CC1=NC=C1 | 48.8 ± 0.5
CP[C@H](C)[C@H](O)Cl | CPC(C)C=O.Cl | 9.6 ± 0.5
F/C(S)=C(/S)Br.NC1(Cl)C=CC1 | Cl.F/C([S-])=C(/S)Br.[NH2+]=C1C=CC1 | 0.3 ± 0.9
C=C[C@H](N)[C@](N)(Cl)CN | C=C/C(N)=C(\N)CN.Cl | 17.0 ± 0.6
C=C(F)C(O)(Cl)OCCCO | C=C(F)C(=O)OCCCO.Cl | -5.5 ± 0.8
CP1C[C@](Br)(CS)[C@H](Cl)CO1 | CP1CC(Br)(CS)C=CO1.Cl | 14.7 ± 0.8
C/C(=C/C(=O)Cl)CC=O | Cc1ccoc(=O)c1.Cl | -5.4 ± 0.6
CC[C@H]1C[C@]1(Cl)CC | C/C=C1\CC1CC.Cl | 28.8 ± 0.6
CC1(Cl)CCCCC1=O | CC1=CCCCC1=O.Cl | 14.2 ± 0.6
CC1(N=N)C=C(Cl)NC1 | CC1(N=N)C=C=NC1.Cl | 77.5 ± 2.1
C[C@@H](Cl)[C@H](C)P | C=CC(C)P.Cl | 20.5 ± 0.4